Calculated relative energies of isomers, kcal/mol (gas phase, electronic energies; best shapes found; machine-learned potential)

C/C(C#CN)=C(\N)C=O < CC1=C=C(N)OC=C1N < CC(=C=CN)C(N)=C=O < CC1=C=C(N)C([O-])C1=[NH2+] < C[C@@]1(C#CN)C(=N)[C@H]1O
0.0, 9.4 ± 0.6, 11.1 ± 0.6, 36.2 ± 0.6, 40.8 ± 0.6

CC(C=O)C(=O)O < COC(=O)/C=C\O < CO/C(O)=C/C=O < O/C=C\C1(O)CO1
0.0, 6.4 ± 0.3, 17.3 ± 0.3, 42.1 ± 0.3

C=C(C(C)=O)C(O)F < CC(=O)/C(=C/F)CO < C=C(O)/C(=C/F)CO < CC(=O)C1(CF)CO1 < CC1=C(CO)C(F)O1
0.0, 9.0 ± 0.6, 22.0 ± 0.6, 22.6 ± 0.6, 31.5 ± 0.6

CN(C=O)CCCC#N < CN1CC[C@@H](C#N)[C@@H]1O < CNCCC(C#N)C=O < CN(C=O)CCC=C=N < C=CN(C)C(O)C=C=N
0.0, 9.0 ± 0.6, 17.5 ± 0.6, 27.6 ± 0.6, 49.3 ± 0.6